Computed reactions and their energies (electronic energies, gas phase; reactants and products apart; closed-shell steps only)

OC1=C(F)NN1F

| product | reaction energy (kcal/mol) | kind |
|---|---|---|
| N=C(F)/C(O)=N/F | -59 ± 1 | ring opening |

* * *

C#C[C@H](C)[C@@](C)(Br)[C@H](C)N

| product | reaction energy (kcal/mol) | kind |
|---|---|---|
| Br.C#C[C@H](C)C(=C)[C@H](C)N | 24 ± 1 | loss of hydrogen bromide |
| Br.C#CC(C)/C(C)=C(/C)N | 18 ± 1 | loss of hydrogen bromide |
| C=C(Br)C(C)N.C=C=CC | 25 ± 1 |  |
| C#C[C@H](C)[C@@H](C)Br.CC=N | 19 ± 1 |  |
| C#C.C=C[C@@](C)(Br)[C@H](C)N | 28 ± 1 | loss of acetylene |

* * *

C[BH-]1[S+]=C1CCO

| product | reaction energy (kcal/mol) | kind |
|---|---|---|
| C=C1[BH-](C)[S+]1CO | 5 ± 1 | [1,3] shift of a group |

* * *

CCC(=N)NC.CN1OC1(F)S

| product | reaction energy (kcal/mol) | kind |
|---|---|---|
| CC/C(NN(C)C([O-])(F)S)=[NH+]/C | -32 ± 1 |  |

* * *

CCC1(C)NC(=O)NNO1

| product | reaction energy (kcal/mol) | kind |
|---|---|---|
| CCC1(C)NC(O)=NNO1 | 10 ± 1 | [1,3] hydrogen shift |
| CC/C(C)=[NH+]\C(=N)[O-].N=O | 48 ± 2 | retro-[4+2] cycloaddition |
| CCC1(C)NC(=O)N[NH+]1[O-] | 14 ± 1 | [1,2] shift of a group |
| CCC(C)(N=C=O)ONN | 15 ± 1 |  |
| C.CCC1=NC(=O)NNO1 | 19 ± 1 | loss of methane |

* * *

C=CC1CN=C(N)C1

| product | reaction energy (kcal/mol) | kind |
|---|---|---|
| C=CC1CNC(=N)C1 | 2 ± 1 | [1,3] hydrogen shift |
| C=NC1(N)CC=CC1 | 15 ± 1 | [3,3] sigmatropic shift |
| C[C@H]1[C@H]2CC(=N)N1C2 | 27 ± 1 |  |
| N[C@]12CC[C@H](C=N1)C2 | -2 ± 1 |  |
| C[C@H]1[C@H]2CC(N)=N[C@@H]12 | 5 ± 1 |  |
| C=CC(C)CN=C=N | 18 ± 1 |  |

* * *

CSCC(C)C(C)=C=O

| product | reaction energy (kcal/mol) | kind |
|---|---|---|
| CSC[C@H]1C[C@@]1(C)C=O | 3 ± 1 |  |
| C[C@H]1CSC[C@]1(C)C=O | -21 ± 1 |  |
| CC1CSC(=O)C1(C)C | -36 ± 1 |  |
| C/C([O-])=C1\C(C)C[S+]1C | 30 ± 1 |  |
| CC/C=C(/C)C(=O)SC | -15 ± 1 |  |
| C=CCSC.CC=C=O | 24 ± 1 |  |

* * *

C[C@H](Br)[C@]1(C)C[C@@]1(C)CBr

| product | reaction energy (kcal/mol) | kind |
|---|---|---|
| Br.C=C[C@]1(C)C[C@@]1(C)CBr | 23 ± 1 | loss of hydrogen bromide |